Isomers, calculated energies in kcal/mol (gas phase, no zero-point energy; best shapes found; ±0.5 kcal/mol)

OCSCNC=S < SC1NCSCO1 < C=NC(S)OCS < [S-]C1[NH2+]CSCO1
0.0, 6.8, 24.4, 25.0